[4+2] cycloaddition, calculated barrier (electronic energies, gas phase; relative to separate molecules; machine-learned potential)

barrier in kcal/mol
- C1=CC12C[SiH2]2.C=C/C=N/CP → PCN1C=CC[C@H]2[C@@H]1[C@]21C[SiH2]1: 8 ± 1
- CN(N)[PH]#[N+][S-].COc1nccnn1 → CO[C@]12N=C[C@H](N=N1)SN2PN(C)N: 8 ± 2
- C#CN1CC1Br.C=C=C/C=C/N → C=C1C=C[C@H](N)C(N2C[C@@H]2Br)=C1: 16 ± 1
- C=C1COC1F.O/C=C/C1=CC1 → O[C@H]1C=C2C[C@H]2C[C@]12CO[C@@H]2F: 18 ± 1
- C=NC1=NC1.COC(N)C#N → COC(N)C1=NCN=C2CN21: 18 ± 1
- C=C(O)C(=S)Cl.N/N=C1C=C\1Br → C=C(O)[C@]1(Cl)SN(N)C2=C[C@]21Br: 22 ± 1
- C=Cc1cc(=O)so1.OC/C(O)=C\S → O=C1SOC2=CC[C@H](S)[C@](O)(CO)[C@H]12: 23 ± 1
- CC(O)/C=C/N.CC1=C(Cl)C1=S → C[C@H](O)[C@@H]1SC2=C(Cl)[C@@]2(C)[C@H]1N: 23 ± 1
- C=C1COC1F.O/C=C/C1=CC1 → O[C@H]1C=C2C[C@H]2[C@@]2(CO[C@H]2F)C1: 23 ± 1
- C=NC=C=NC.CC(Cl)=C=O → C/N=C1\C=NCC(=O)C1(C)Cl: 23 ± 1
- CCCC(=N)O.N=NC1=CC1 → CCC[C@]1(O)NN=C2C[C@@H]2N1: 27 ± 1
- C/C(C#N)=C\S.C/C=C(/C)C=O → CC1=CO[C@](C)(C#N)[C@@H](S)[C@H]1C: 32 ± 1